Calculated barriers (gas phase, no zero-point energy; relative to separate molecules; closed-shell steps only; from a machine-learned potential, ±0.7 kcal/mol)

product, barrier (kcal/mol)

Reactions of O=C(COc1ccccc1)OC(=O)C[N+](=O)[O-]
O=C(/C=[N+](/[O-])O)OC(=O)COc1ccccc1	59.4  ([1,3] hydrogen shift)

* * *

Reactions of COC(C)N(C)OC=O
C=NC(C)OC.O=CO	43.4  (loss of formic acid)
C/N=C(\C)OC.O=CO	56.5  (loss of formic acid)
COC(C)N(C)O.[C-]#[O+]	67.8  (loss of carbon monoxide)

* * *

Reactions of C=N[C@H]1O[C@H](C)OC1=N
C/N=C\C(=N)OC(C)=O	48.5
C[C@H]1OC2=NCN[C@@H]2O1	70.8
C=N[C@H](C#N)O[C@H](C)O	72.9
C=COC(=N)C(O)N=C	76.1
C=NC1=C(N)OC(C)O1	79.6  ([1,3] hydrogen shift)
C=NC(OC=O)C(C)=N	102.3
C=NCOC(C)OC#N	103.3

* * *

Reactions of C#CC(O)(Cl)Cl.C=C(S)N=N
C#CC(=O)Cl.C=C([S-])[NH+]=N.Cl	11.4  (loss of hydrogen chloride)
N=NC(=S)C/C=C/C(O)(Cl)Cl	22.5  (addition)